Loss of methanol, calculated reaction energy (gas phase, no zero-point energy; products apart; closed-shell steps only; ±0.6 kcal/mol)

reaction energy in kcal/mol
COC(O)N(C)SN | CN(C=O)SN.CO | 2.6
COC(C)(O)/N=C/CO | CC(=O)/N=C/CO.CO | 8.0
CON(N)CC(C)SS | CC(/C=N/N)SS.CO | -18.0
CONC(Cl)C=N | CO.N=CC(=N)Cl | -25.0
CNNC1=CCCC1OC | CNNC1=CCC=C1.CO | 16.5
C#CCC1(OC)CC=N1 | C#C/C=C1\CC=N1.CO | 19.0
CO[C@H](Cl)[C@@](C)(S)OC | C=C(S)C(Cl)OC.CO | 18.6
COC(CO)OBN | CO.NBO/C=C\O | 17.7
COC[C@H]1C[C@@H](O)CO1 | C=C1CC(O)CO1.CO | 9.9
COC(F)(CF)CCC=O | CO.O=CCC/C(F)=C/F | 29.9